Easiest reactions found, calculated (electronic energies, gas phase; reactants and products apart; closed-shell steps only; machine-learned potential)

CC1ON=C(/C=C(\Cl)Br)[SiH2]1
1. C[C@H]1ON2C(=C[C@@]2(Cl)Br)[SiH2]1; activation energy 198 ± 3 kJ/mol, ΔE 140 ± 3 kJ/mol
2. C=C[SiH2]C(/C=C(\Cl)Br)=N\O; activation energy 275 ± 3 kJ/mol, ΔE 46 ± 3 kJ/mol
3. CC1[OH+]N=C(/C=C(\Cl)Br)[SiH-]1; activation energy 281 ± 3 kJ/mol, ΔE 243 ± 3 kJ/mol
4. CC1ONC(=C=C(Cl)Br)[SiH2]1; activation energy 296 ± 3 kJ/mol, ΔE 128 ± 3 kJ/mol
5. C=C[SiH2]C(/C=C(\Cl)Br)N=O; activation energy 308 ± 3 kJ/mol, ΔE 105 ± 3 kJ/mol
6. CC/[SiH]=C(/C=C(\Cl)Br)N=O; activation energy 325 ± 3 kJ/mol, ΔE 130 ± 3 kJ/mol
7. Br.CC1ON=C(C#CCl)[SiH2]1; activation energy 331 ± 3 kJ/mol, ΔE 164 ± 3 kJ/mol


C=CC(=N)C1(C)CNN1
1. C=C/C(N)=C(\C)NN=C; activation energy 201 ± 9 kJ/mol, ΔE -56 ± 3 kJ/mol


N[C@]12C[C@@]1(Cl)CS2
1. C=C(Cl)CC(N)=S; activation energy 98 ± 2 kJ/mol, ΔE -105 ± 2 kJ/mol
2. C=C1CSC1(N)Cl; activation energy 121 ± 2 kJ/mol, ΔE -37 ± 2 kJ/mol
3. NC1=CC1(Cl)CS; activation energy 193 ± 2 kJ/mol, ΔE 59 ± 2 kJ/mol
4. [NH2+]=C1CC1(Cl)C[S-]; activation energy 208 ± 2 kJ/mol, ΔE 171 ± 2 kJ/mol
5. C=C(N)C1(Cl)CS1; activation energy 226 ± 9 kJ/mol, ΔE -38 ± 2 kJ/mol


C=C(P)CCO.OC1=COO1
1. C[C@](P)(CCO)[C@H]1OOC1=O; activation energy 65 ± 3 kJ/mol, ΔE -263 ± 3 kJ/mol


C/C=C(\CCl)C(C)F
1. C=CC(=C)C(C)F.Cl; activation energy 198 ± 2 kJ/mol, ΔE 72 ± 2 kJ/mol


C#COCNOC(Cl)CO
1. C=C=O.C=NOC(Cl)CO; activation energy 79 ± 3 kJ/mol, ΔE -106 ± 3 kJ/mol
2. C#COC=N.OCC(O)Cl; activation energy 242 ± 3 kJ/mol, ΔE -119 ± 3 kJ/mol
3. C#COCNOC(=C)Cl.O; activation energy 349 ± 3 kJ/mol, ΔE 54 ± 3 kJ/mol